Lowest calculated barriers found (gas phase, no zero-point energy; products apart; closed-shell steps only; from a machine-learned potential)

# CC1OC2=C(C2)S1
- C/C=[S+]\C1=C([O-])C1: reaction energy 0.06 ± 0.02 eV, barrier 0.97 ± 0.02 eV
- C/C=[O+]\C1=C([S-])C1: reaction energy 1.06 ± 0.09 eV, barrier 1.21 ± 0.02 eV
- C[C@H]1O[C@]12CC2=S: reaction energy -0.27 ± 0.02 eV, barrier 1.68 ± 0.09 eV


# CN1CNN=C=C1CN=N
- C=C1C=NNCN1C.N#N: reaction energy -4.31 ± 0.03 eV, barrier 0.12 ± 0.03 eV


# C#CNO/C(C)=C/F
- CC(=O)C(F)C=C=N: reaction energy -3.24 ± 0.02 eV, barrier 0.34 ± 0.02 eV


# C[C@@]12C[C@@H](C1)SCC2=O
- C=CSCC(=O)C(=C)C: reaction energy 0.68 ± 0.03 eV, barrier 2.45 ± 0.09 eV
- C[C@@]12C[C@@H](C1)SC=C2O: reaction energy 0.46 ± 0.03 eV, barrier 2.92 ± 0.03 eV
- CC1(C(=O)CS)C=CC1: reaction energy 1.00 ± 0.03 eV, barrier 3.25 ± 0.09 eV
- CC1=CC(SCC=O)C1: reaction energy 1.07 ± 0.03 eV, barrier 3.51 ± 0.03 eV


# CC1=C(C#N)CNO1
- CC(=O)C1(C#N)CN1: reaction energy -0.85 ± 0.02 eV, barrier 1.56 ± 0.09 eV


# OC1=COC1F
- O=C/C(O)=C/F: reaction energy -1.30 ± 0.02 eV, barrier 1.04 ± 0.02 eV
- O=C1COC1F: reaction energy -0.83 ± 0.02 eV, barrier 2.73 ± 0.02 eV
- C#CO.O=CF: reaction energy 0.32 ± 0.02 eV, barrier 2.84 ± 0.02 eV
- OC1C=[O+][C-]1F: reaction energy 1.99 ± 0.09 eV, barrier 3.15 ± 0.02 eV


# CC#CN(N)CCC
- C=CC.CC=C=NN: reaction energy 0.31 ± 0.02 eV, barrier 2.17 ± 0.03 eV
- C/C=[C-]/[N+](=N)CCC: reaction energy 0.55 ± 0.02 eV, barrier 2.53 ± 0.02 eV
- C=C[C]N(N)CCC: reaction energy 0.53 ± 0.02 eV, barrier 3.11 ± 0.02 eV
- CC#C/N=C\CC.N: reaction energy -0.58 ± 0.02 eV, barrier 3.27 ± 0.03 eV
- CC#C/N=C/CC.N: reaction energy -0.62 ± 0.02 eV, barrier 3.32 ± 0.02 eV
- C=CC.CC#CNN: reaction energy 0.90 ± 0.02 eV, barrier 3.49 ± 0.02 eV
- CC#CNC(N)CC: reaction energy -1.13 ± 0.02 eV, barrier 4.05 ± 0.09 eV


# CC1SC=NS1
- C/C=[S+]\N=C/[S-]: reaction energy 1.43 ± 0.02 eV, barrier 1.71 ± 0.02 eV
- C=CS/C=N\S: reaction energy 1.14 ± 0.02 eV, barrier 2.55 ± 0.09 eV
- [C-]#[N+]SC(C)S: reaction energy 1.30 ± 0.02 eV, barrier 2.59 ± 0.02 eV
- CC1=[S+]C[N-]S1: reaction energy 1.20 ± 0.02 eV, barrier 2.96 ± 0.02 eV
- C[C@H]1SN2S[C@H]12: reaction energy 1.81 ± 0.02 eV, barrier 3.76 ± 0.09 eV


# COC(=O)C#CCF
- C=O.O=C=C=CCF: reaction energy 1.36 ± 0.02 eV, barrier 2.47 ± 0.02 eV
- COC(O)=C=C=CF: reaction energy 1.35 ± 0.02 eV, barrier 2.77 ± 0.02 eV
- C=C=C(F)C(=O)OC: reaction energy -0.07 ± 0.02 eV, barrier 3.29 ± 0.02 eV


# C=CO/C(=C/C)NC#N
- CC=C=NC#N.CC=O: reaction energy 0.70 ± 0.03 eV, barrier 1.76 ± 0.03 eV
- C[C@H]1/C(=N\C#N)O[C@H]1C: reaction energy -0.87 ± 0.03 eV, barrier 2.28 ± 0.03 eV
- C=C[OH+]/C(=C/C)N=C=[N-]: reaction energy 2.17 ± 0.03 eV, barrier 2.31 ± 0.03 eV
- C/C=C1\N=C=NCCO1: reaction energy 0.45 ± 0.03 eV, barrier 2.51 ± 0.03 eV
- C=C[C@]1(NC#N)O[C@@H]1C: reaction energy 0.07 ± 0.03 eV, barrier 2.88 ± 0.03 eV


# C=C=CN=C=CC=C
- C=C1C=N[C]C=CC1: reaction energy -0.06 ± 0.02 eV, barrier 1.34 ± 0.03 eV
- C=C1CC=CC2=NC12: reaction energy -0.48 ± 0.02 eV, barrier 1.69 ± 0.02 eV
- C=C=C=N[C]/C=C\C: reaction energy 1.06 ± 0.02 eV, barrier 2.59 ± 0.03 eV
- C=CC1=CN=CC1=C: reaction energy -1.91 ± 0.02 eV, barrier 2.85 ± 0.02 eV


# C/N=C(N)\C=C\N
- C=N/C(N)=C\CN: reaction energy 0.65 ± 0.02 eV, barrier 1.79 ± 0.02 eV
- CNC(=N)/C=C/N: reaction energy -0.06 ± 0.02 eV, barrier 1.86 ± 0.02 eV
- C/N=C(/N)CC=N: reaction energy 0.11 ± 0.02 eV, barrier 2.77 ± 0.02 eV
- C=CN.CN=C=N: reaction energy 1.12 ± 0.02 eV, barrier 3.12 ± 0.02 eV
- CN/C(N)=C/C=N: reaction energy 0.15 ± 0.02 eV, barrier 3.47 ± 0.02 eV